Substituent effects on [R]C1CC1, computed (gas phase, no zero-point energy; closed-shell steps only; lowest routes found)

R = 2-oxopropyl: CC(=O)CC1CC1 → C=C(C)CC(C)=O

| R | barrier (kcal/mol) | reaction energy (kcal/mol) |
|---|---|---|
| 2-oxopropyl | 69 ± 2 | -9 ± 1 |
| fluoro | 69 ± 2 | -14 ± 1 |
| acetoxy | 70 ± 1 | -10 ± 1 |
| bromo | 71 ± 2 | -10 ± 1 |
| 4-fluorophenyl | 71 ± 2 | -9 ± 1 |
| 4-methylphenyl | 71 ± 2 | -9 ± 1 |
| chloro | 72 ± 2 | -11 ± 1 |
| phenyl | 72 ± 2 | -9 ± 1 |
| mercapto | 72 ± 2 | -10 ± 1 |
| methylthio | 72 ± 2 | -10 ± 1 |
| formyl | 73 ± 2 | -9 ± 1 |
| dimethylamino | 74 ± 2 | -11 ± 1 |
| cyano | 75 ± 2 | -8 ± 1 |
| methoxycarbonyl | 76 ± 2 | -6 ± 1 |